Isomers by computed energy, kcal/mol (gas phase, no zero-point energy; best shapes found; ±0.7 kcal/mol)

NC(N)OC1=CCCOC1 < NCNOC1=CCCOC1 < C=C/C=C(\CO)ONCN
0.0, 42.0, 50.8